Computed reactions, easiest found (gas phase, no zero-point energy; products apart; closed-shell steps only)

Reactions of CC[C@@]1(C)C[Si@@H]1C
- C/C=C(/C)C[SiH2]C: Ea = 44 ± 1 kcal/mol; reaction energy -13 ± 1 kcal/mol
- C/C=C(\C)[SiH](C)C: Ea = 60 ± 2 kcal/mol; reaction energy -20 ± 1 kcal/mol
- C=C(CC)[SiH](C)C: Ea = 61 ± 2 kcal/mol; reaction energy -19 ± 1 kcal/mol
- C=[SiH]CC(C)CC: Ea = 75 ± 1 kcal/mol; reaction energy +12 ± 1 kcal/mol

Reactions of C=C(O)C(C)(F)CSCC
- CCSCC(C)(F)C(C)=O: Ea = 59 ± 1 kcal/mol; reaction energy -12 ± 1 kcal/mol
- C=C(O)/C(C)=C/SCC.F: Ea = 62 ± 1 kcal/mol; reaction energy +9 ± 1 kcal/mol
- C#CC(C)(F)CSCC.O: Ea = 84 ± 1 kcal/mol; reaction energy +34 ± 1 kcal/mol
- C=C=O.CCSCC(C)F: Ea = 98 ± 1 kcal/mol; reaction energy +18 ± 1 kcal/mol

Reactions of CS(=O)(=O)/C=C\[C@@H]1C[C@@H]1C=O
- CS1(=O)=CCC2CC2C(=O)O1: Ea = 60 ± 1 kcal/mol; reaction energy +27 ± 1 kcal/mol
- CS(=O)(O)=CC1C2C(C=O)C12: Ea = 90 ± 1 kcal/mol; reaction energy +64 ± 1 kcal/mol

Reactions of CN(CBr)C(=O)CO
- CN(CBr)/C(O)=C\O: Ea = 68 ± 1 kcal/mol; reaction energy +26 ± 1 kcal/mol
- CO/C(CO)=N/CBr: Ea = 74 ± 1 kcal/mol; reaction energy +22 ± 1 kcal/mol
- C[NH+](CBr)/C([O-])=C/O: Ea = 77 ± 1 kcal/mol; reaction energy +46 ± 1 kcal/mol
- CNCBr.O=C=CO: Ea = 85 ± 1 kcal/mol; reaction energy +53 ± 1 kcal/mol
- COCC(=O)NCBr: Ea = 90 ± 1 kcal/mol; reaction energy +5 ± 1 kcal/mol
- CN(CBr)C(=O)C=O.[H][H]: Ea = 98 ± 1 kcal/mol; reaction energy +32 ± 1 kcal/mol
- C=O.CN(C=O)CBr: Ea = 101 ± 1 kcal/mol; reaction energy +24 ± 1 kcal/mol
- C=NCBr.O[C]CO: Ea = 104 ± 1 kcal/mol; reaction energy +89 ± 1 kcal/mol

Reactions of CNC1(C)SC/C1=C(\Cl)OCl
- C/N=C(C)\C(CS)=C(\Cl)OCl: Ea = 40 ± 1 kcal/mol; reaction energy -1 ± 1 kcal/mol

Reactions of CS(=O)(=O)[C@@H]1C[C@@H]1/C=C\CCO
- C=CC[C@H]1C[C@H]1S(C)(=O)=O.C=O: Ea = 51 ± 1 kcal/mol; reaction energy +23 ± 1 kcal/mol
- CS1(=O)=CCC=CC(CCO)O1: Ea = 61 ± 1 kcal/mol; reaction energy +34 ± 1 kcal/mol
- CS(=O)(=O)/C=C\C/C=C\CCO: Ea = 64 ± 1 kcal/mol; reaction energy 0 ± 1 kcal/mol
- CS(=O)(O)=C1CC1/C=C\CCO: Ea = 67 ± 1 kcal/mol; reaction energy +57 ± 1 kcal/mol
- C=S(=O)(O)C1CC1/C=C\CCO: Ea = 69 ± 1 kcal/mol; reaction energy +49 ± 1 kcal/mol